Hydrogen transfer between molecules: 6 computed examples (electronic energies, gas phase; relative to separate molecules; products in contact)

(barrier, reaction energy; kcal/mol)
C=C(C)SOS.N1S[C@H]2S[C@@H]12>>CC(C)=[S+]OS.[N-]1S[C@H]2S[C@@H]12  41.3 ± 2.1  36.0 ± 2.1
N=C=CPN.[O-]c1c[nH+]oc1>>[NH+]#CCPN.[O-]c1cnoc1  14.1 ± 0.8  -1.8 ± 0.8
CC(=O)C#[PH2].O=C1CC=C=N1>>CC([O-])=C=P.O=C1CCC#[N+]1  7.2 ± 2.2  -46.8 ± 2.1
COC(S)=C=O.S=C=CS>>COC(=[SH+])C=O.S=C=C[S-]  23.0 ± 2.1  7.8 ± 2.1
C/C(S)=C1\CN1.CN(O)P(C)O>>CC(=[SH+])C1CN1.CN(O)P(C)[O-]  39.7 ± 0.9  25.0 ± 2.2
C#CC(=C)C=O.SC1=CCSS1>>C#C/C(C)=C\[O-].[SH+]=c1ccss1  27.9 ± 0.9  22.2 ± 2.2